Computed reactions, easiest found (electronic energies, gas phase; products apart; closed-shell steps only; machine-learned potential)

Start: C=C1CN2C[C@@]2(N)[C@H]1C
1. C=C1CNCC(=N)C1C; Ea = 247 ± 3 kJ/mol   energy change -51 ± 3 kJ/mol
2. C=C(CC)CN1CC1=N; Ea = 372 ± 9 kJ/mol   energy change +101 ± 3 kJ/mol
Start: CC(=N)N(C)/C(C)=C(\O)C=O
1. CN1[C@](C)(C(=O)C=O)[C@]1(C)N; Ea = 122 ± 3 kJ/mol   energy change +80 ± 3 kJ/mol
2. C=C(C(=O)CO)N(C)C(C)=N; Ea = 291 ± 4 kJ/mol   energy change +14 ± 3 kJ/mol
3. CC(=N)N(C)[C@@H]1C[C@]1(O)C=O; Ea = 296 ± 9 kJ/mol   energy change +50 ± 3 kJ/mol
Start: C=NC(C)N(CN)CO
1. C/C=N/C.NC/N=C\O; Ea = 160 ± 3 kJ/mol   energy change +17 ± 3 kJ/mol
2. C=NC(C)NCN.C=O; Ea = 179 ± 3 kJ/mol   energy change +95 ± 3 kJ/mol  (loss of formaldehyde)
3. C/C=N/C.NC/N=C/O; Ea = 182 ± 3 kJ/mol   energy change +25 ± 3 kJ/mol
4. C/C=N/C.N/C=N/CO; Ea = 183 ± 3 kJ/mol   energy change +22 ± 3 kJ/mol
5. C=N.C=NC(C)NCO; Ea = 266 ± 3 kJ/mol   energy change +82 ± 3 kJ/mol
Start: C=C/C(=C\N)N(P)CC(C)S
1. C/C=C(\C=N)N(P)CC(C)S; Ea = 137 ± 3 kJ/mol   energy change -4 ± 3 kJ/mol  ([1,5] hydrogen shift)
2. C=C[C-](CN)[N+](=P)CC(C)S; Ea = 160 ± 4 kJ/mol   energy change +61 ± 4 kJ/mol  ([1,4] hydrogen shift)
3. C=C[C@@H]1[C@@H](N)S[C@@H](C)CN1P; Ea = 185 ± 3 kJ/mol   energy change -44 ± 3 kJ/mol
4. CC1CN(P)/C(=C/N)CCS1; Ea = 283 ± 3 kJ/mol   energy change -53 ± 3 kJ/mol
5. C=C/C(=C\N)N(C)P.CC=S; Ea = 318 ± 3 kJ/mol   energy change +108 ± 3 kJ/mol
6. C=C[C@@]1(N(P)C[C@@H](C)S)CN1; Ea = 327 ± 9 kJ/mol   energy change +71 ± 3 kJ/mol